Calculated reactions (gas phase, no zero-point energy; reactants and products apart; closed-shell steps only)

N[C:1]1([C:2](=O)[OH:3])C=NSC1=[O:4]>>N[c:1]1cnsc1[OH:4].O=[C:2]=[O:3]
broken C1–C2, O3–H5; formed O4–H5
ΔE = -56 ± 3 kJ/mol, Ea = 106 ± 3 kJ/mol

N[C:1]1([C:2](=O)[OH:3])C=[N:4]SC1=O>>N[c:1]1c[nH:4]sc1=O.O=[C:2]=[O:3]
broken C1–C2, O3–H5; formed N4–H5
ΔE = -56 ± 3 kJ/mol, Ea = 143 ± 3 kJ/mol

O=C(O)C1([NH2:1])C=N[S:2][C:3]1=O>>O=C(O)C1(/C=N\[SH:2])[NH:1][C:3]1=O
broken N1–H4, S2–C3; formed N1–C3, S2–H4
ΔE = 172 ± 3 kJ/mol, Ea = 306 ± 3 kJ/mol

C/C(Cl)=N/[C:1](N)([OH:2])[Cl:3]>>C/C(Cl)=N/[C:1](N)=[O:2].[ClH:3]
broken C1–Cl3, O2–H4; formed Cl3–H4
ΔE = -35 ± 2 kJ/mol, Ea = 46 ± 2 kJ/mol

C/C(Cl)=N/[C:1](O)([NH2:2])[Cl:3]>>C/C(Cl)=N/[C:1](O)=[NH:2].[ClH:3]
broken C1–Cl3, N2–H4; formed Cl3–H4
ΔE = 23 ± 2 kJ/mol, Ea = 81 ± 2 kJ/mol

C/C(Cl)=N/[C:1](Cl)([NH2:2])[OH:3]>>C/C(Cl)=N/[C:1](Cl)=[O:3].[NH3:2]
broken C1–N2, O3–H4; formed N2–H4
ΔE = 15 ± 2 kJ/mol, Ea = 172 ± 2 kJ/mol

C[C@H]1[C@@H](N)C(=[O:4])[CH2:3][C@@H:1]1[NH2:2]>>C[C@@H]([C@@H](N)C(=[CH2:3])[OH:4])[CH:1]=[NH:2]
broken C1–C3, N2–H5; formed O4–H5
ΔE = 87 ± 3 kJ/mol, Ea = 215 ± 3 kJ/mol

C[C@H]1[C@@H](N)C(=O)[CH2:3][C@@H:1]1[NH2:2]>>C[C@H]1[C@@H](N)C(=O)[CH:3]=[CH:1]1.[NH3:2]
broken C1–N2, C3–H4; formed N2–H4
ΔE = 52 ± 3 kJ/mol, Ea = 229 ± 3 kJ/mol

C[C@@H]1[C@@H](N)[CH2:1][C:2](=O)[C@@H:3]1N>>C[C@@H]1[C@@H](N)[C@@H:1]([CH:2]=O)[C@@H:3]1N
broken C1–H4, C2–C3; formed C1–C3, C2–H4
ΔE = 105 ± 3 kJ/mol, Ea = 341 ± 3 kJ/mol

C[C@H]1[C@@H](N)C(=O)[CH2:3][C@@H:1]1[NH2:2]>>C[C@@H]([C@@H](N)C(=O)[CH3:3])[CH:1]=[NH:2]
broken C1–C3, N2–H4; formed C3–H4
ΔE = 46 ± 3 kJ/mol, Ea = 411 ± 3 kJ/mol

C[C@@H:1]1[C@H](N)C(=O)C[C@H:2]1[NH2:3]>>C[CH2:1]C(N)C(=O)C[CH:2]=[NH:3]
broken C1–C2, N3–H4; formed C1–H4
ΔE = 62 ± 3 kJ/mol, Ea = 428 ± 3 kJ/mol

N#CC(C#CN=[CH2:1])=[O:2]>>N#CC1=C=C=N[CH2:1][O:2]1
formed C1–O2
ΔE = 149 ± 2 kJ/mol, Ea = 206 ± 2 kJ/mol

N#[C:3][C:2](=O)C#CN=[CH2:1]>>N#[C:3][CH2:1]N=C=C=[C:2]=O
broken C2–C3; formed C1–C3
ΔE = -87 ± 3 kJ/mol, Ea = 249 ± 2 kJ/mol

N#CC(C#[C:2]N=[CH2:1])=[O:3]>>N#CC(=C=[C:2]1N=[CH:1]1)[OH:3]
broken C1–H4; formed C1–C2, O3–H4
ΔE = 115 ± 2 kJ/mol, Ea = 312 ± 2 kJ/mol

C=C1[BH2-][OH+:3][N:2](C(C)CO)[CH2:1]1>>C=C([BH2-][OH:3])/[CH:1]=[NH+:2]/C(C)CO
broken C1–H4, N2–O3; formed N2–H4
ΔE = -184 ± 3 kJ/mol, Ea = 163 ± 3 kJ/mol

C=C1[BH2-][OH+:2][N:1]([CH:3](C)[CH2:4][OH:5])C1>>C=C([BH2-][OH2+:2])C/[N:1]=[CH:3]\C.[CH2:4]=[O:5]
broken N1–O2, C3–C4, O5–H6; formed O2–H6
ΔE = -71 ± 3 kJ/mol, Ea = 213 ± 3 kJ/mol

CCN(C)[C@@H:1]1[O:2][C@H:3](O)[O:4]1>>CCN(C)[CH:1]=[O:2].O[CH:3]=[O:4]
broken C1–O4, O2–C3
ΔE = -92 ± 3 kJ/mol, Ea = 59 ± 3 kJ/mol

CCN(C)[C@@H]1O[C@H:1]([OH:2])[O:3]1>>CCN(C)C(O[CH:1]=[O:2])[OH:3]
broken C1–O3, O2–H4; formed O3–H4
ΔE = -76 ± 3 kJ/mol, Ea = 209 ± 3 kJ/mol

C[N:2](C[CH3:1])[C@H:3]1O[C@@H:5]([OH:6])[O:4]1>>C[NH:2]C[CH3:1].O([CH:3]=[O:4])[CH:5]=[O:6]
broken C1–H7, N2–C3, O4–C5, O6–H8; formed C1–H8, N2–H7
ΔE = -12 ± 3 kJ/mol, Ea = 309 ± 3 kJ/mol

C[C@@H:1]1[C@@H:2](C)[C@@H:3](O)[C@@H:4]1C>>C/[CH:1]=[CH:2]/C.C/[CH:4]=[CH:3]/O
broken C1–C4, C2–C3
ΔE = 80 ± 1 kJ/mol, Ea = 284 ± 8 kJ/mol

C[C@@H]1[C@@H](C)[C@@H:3](C)[C@@H:1]1[OH:2]>>C[C@H]([C@@H](C)[CH2:3]C)[CH:1]=[O:2]
broken C1–C3, O2–H4; formed C3–H4
ΔE = -47 ± 1 kJ/mol, Ea = 319 ± 1 kJ/mol

C[C@@H]1[C@H](C)[C@@H:1](C)[C@H:2]1[OH:3]>>C[C@H]([C@H](C)[CH2:1]C)[CH:2]=[O:3]
broken C1–C2, O3–H4; formed C1–H4
ΔE = -45 ± 1 kJ/mol, Ea = 325 ± 1 kJ/mol

C1C[C:3](=[NH:2])CS1.C[Si](C)(CN)[SH:1]>>C[Si](C)(CN)[S:1][C:3]1([NH2:2])CCSC1
broken S1–H4; formed S1–C3, H4–N2
ΔE = -60 ± 4 kJ/mol, Ea = 93 ± 4 kJ/mol

C[Si](C)(S)C[NH2:1].N=[C:2]1CCS[CH2:3]1>>C[Si](C)(S)C[NH:1][C:2](=N)CCS[CH3:3]
broken N1–H4, C2–C3; formed N1–C2, H4–C3
ΔE = -60 ± 4 kJ/mol, Ea = 275 ± 4 kJ/mol

C[Si](C)(CN)[SH:1].N=[C:2]1CSC[CH2:3]1>>C[Si](C)(CN)[S:1][C:2](=N)CSC[CH3:3]
broken S1–H4, C2–C3; formed S1–C2, H4–C3
ΔE = -29 ± 4 kJ/mol, Ea = 344 ± 4 kJ/mol

C/C=C(\O[C:2](C)=[CH2:1])[SiH2][OH:3]>>C/C=C1\O[C:2](C)([CH3:1])[O:3][SiH2]1
broken O3–H4; formed C1–H4, C2–O3
ΔE = -48 ± 3 kJ/mol, Ea = 168 ± 3 kJ/mol

C/C=[C:3](/[SiH2]O)[O:2]C(C)=[CH2:1]>>C/C=[C:3](/[SiH2]O)[CH2:1]C(C)=[O:2]
broken O2–C3; formed C1–C3
ΔE = -85 ± 3 kJ/mol, Ea = 275 ± 3 kJ/mol

C=[C:1]([CH3:2])[O:3]/C([SiH2]O)=[CH:4]\C>>C=[C:1]=[CH2:2].C[CH2:4]C([SiH2]O)=[O:3]
broken C1–O3, C2–H5; formed C4–H5
ΔE = 115 ± 3 kJ/mol, Ea = 279 ± 3 kJ/mol

C/C=C(\O[C:2](C)=[CH2:1])[SiH2][OH:3]>>C/C=C1\O[CH:2](C)[CH2:1][O:3][SiH2]1
broken O3–H4; formed C1–O3, C2–H4
ΔE = -9 ± 3 kJ/mol, Ea = 314 ± 3 kJ/mol

CC[C:1](=S)[O:2]B(N)[SiH:3](C)CO>>CC[CH:1]=S.C[Si:3]1(CO)B(N)[O:2]1
broken C1–O2, Si3–H4; formed C1–H4, O2–Si3
ΔE = 70 ± 3 kJ/mol, Ea = 255 ± 3 kJ/mol

CC[C:1](OB(N)[SiH](C)C[OH:3])=[S:2]>>CC[C@@H:1]1OB(N)[Si@@H](C)C[O:3][S:2]1
broken O3–H4; formed C1–H4, S2–O3
ΔE = 38 ± 3 kJ/mol, Ea = 279 ± 3 kJ/mol

CCC(=S)OB(N)[SiH:1]([CH3:2])[CH2:3][OH:4]>>CCC(=S)OB(N)[SiH:1]([CH2:3][CH3:2])[OH:4]
broken Si1–C2, C3–O4; formed Si1–O4, C2–C3
ΔE = -145 ± 3 kJ/mol, Ea = 281 ± 3 kJ/mol

C[SiH](CO)B(N)[O:3][C:2](=S)[CH2:1]C>>C[CH:1]=[C:2]=S.C[SiH](CO)B(N)[OH:3]
broken C1–H4, C2–O3; formed O3–H4
ΔE = 107 ± 3 kJ/mol, Ea = 322 ± 3 kJ/mol

CBC#C[CH2:1][CH2:2][F:3]>>CBC#C[CH:1]=[CH2:2].[FH:3]
broken C1–H4, C2–F3; formed F3–H4
ΔE = 46 ± 2 kJ/mol, Ea = 254 ± 2 kJ/mol

C[BH:1][C:2]#[C:3][CH2:4]CF>>C/[B:1]=[CH:2]/[CH:3]=[CH:4]\CF
broken B1–H5, C4–H6; formed C2–H5, C3–H6
ΔE = 45 ± 2 kJ/mol, Ea = 282 ± 2 kJ/mol

C[BH:1][C:2]#[C:3]CCF>>C[B:1]1[CH:2]=[C:3]1CCF
broken B1–H4; formed B1–C3, C2–H4
ΔE = -28 ± 2 kJ/mol, Ea = 287 ± 9 kJ/mol

CB[C:1]#C[CH2:2][CH2:3]F>>CB[C:1](=C=[CH2:2])[CH2:3]F
broken C2–C3; formed C1–C3
ΔE = 22 ± 2 kJ/mol, Ea = 330 ± 2 kJ/mol

N=C1CC=C(N)[C:1]1([SH:2])[Cl:3]>>N=C1CC=C(N)[C:1]1=[S:2].[ClH:3]
broken C1–Cl3, S2–H4; formed Cl3–H4
ΔE = 11 ± 3 kJ/mol, Ea = 135 ± 3 kJ/mol

N=C1[CH2:1]C=C(N)[C:2]1(S)[Cl:3]>>N=C1[CH:1]=CC(N)=[C:2]1S.[ClH:3]
broken C1–H4, C2–Cl3; formed Cl3–H4
ΔE = 31 ± 3 kJ/mol, Ea = 138 ± 3 kJ/mol

N=C1[CH2:1]C=C(N)[C:2]1(Cl)[SH:3]>>N=C1[CH:1]=CC(N)=[C:2]1Cl.[SH2:3]
broken C1–H4, C2–S3; formed S3–H4
ΔE = 61 ± 3 kJ/mol, Ea = 208 ± 3 kJ/mol

SC1(Cl)C([NH2:4])=[CH:3]C[C:2]1=[NH:1]>>S[C@@]1(Cl)C(=[NH:4])[C@@H:3]2C[C@:2]12[NH2:1]
broken N4–H5; formed N1–H5, C2–C3
ΔE = 125 ± 3 kJ/mol, Ea = 337 ± 3 kJ/mol

NC1=C[CH2:3][C:2](=[NH:1])C1(S)Cl>>N/C(=C/[CH3:3])C(S)(Cl)[C:2]#[N:1]
broken N1–H4, C2–C3; formed C3–H4
ΔE = 62 ± 3 kJ/mol, Ea = 416 ± 3 kJ/mol